Isomers by computed energy, kcal/mol (gas phase, no zero-point energy; best shapes found; from a machine-learned potential, ±0.6 kcal/mol)

| isomer | energy |
|---|---|
| BC(=C=C(Br)CC=C)CC | 0.0 |
| CC[C@@]1(C#CBr)B[C@H](C)C1 | 11.6 |
| BC(C#CBr)(CC)CC=C | 15.4 |

| isomer | energy |
|---|---|
| N/C(=C\O)CC(=O)O | 0.0 |
| C=C(N)C(O)=C(O)O | 21.8 |
| NC(=C=O)CC(O)O | 27.5 |
| NC1=C(O)C(O)(O)C1 | 30.6 |
| CC(O)(O)C(O)=C=N | 36.0 |

| isomer | energy |
|---|---|
| N#C[C@@H]1CCC2(CC2)[C@H]1F | 0.0 |
| C=C(C#N)C(F)C1(C)CC1 | 14.3 |
| C=C1C(=N)CC2(CC2)C1F | 15.8 |

| isomer | energy |
|---|---|
| C=CC1=C(F)PCNO1 | 0.0 |
| FC12CC=C1ONCP2 | 10.4 |
| C=CC(ON=C)C(F)=P | 13.4 |

| isomer | energy |
|---|---|
| C=C(O)C(O)C=C=NC=O | 0.0 |
| C=C(O)C(O)C#C/N=C\O | 9.6 |
| C=C(O)C(O)=C=C=NCO | 13.0 |
| O[C@@H]1C[C@]2(O)C(=C=N1)[C@H]2O | 38.9 |

| isomer | energy |
|---|---|
| CC([SiH2]Cl)C(C)(C)C | 0.0 |
| CC(C)(C)C(C)([SiH3])Cl | 36.9 |
| CC(C)(C)C([SiH3])CCl | 39.5 |